Isomers by computed energy, kcal/mol (gas phase, electronic energies; best shapes found)

| isomer | energy |
|---|---|
| C[SiH2][S-] | 0.0 |
| [SiH3]C[S-] | 42.0 ± 0.2 |
| [SiH2-]CS | 62.4 ± 0.2 |
| [SiH3][CH-]S | 70.0 ± 0.2 |

| isomer | energy |
|---|---|
| C=N[C]/C=C/F | 0.0 |
| C=NC1(F)C=C1 | 0.8 ± 0.4 |
| FCN=C1C=C1 | 2.9 ± 0.4 |
| C=NC1=CC1F | 3.3 ± 0.4 |
| C/N=C1C=C/1F | 11.6 ± 0.4 |
| FC1C=C=NC1 | 20.5 ± 2.0 |

| isomer | energy |
|---|---|
| C=C(N)C(C)C=C=S | 0.0 |
| C#CSC/C(N)=C\C | 15.6 ± 0.6 |
| C=C=[S+]C/C([NH-])=C\C | 61.9 ± 2.1 |

| isomer | energy |
|---|---|
| C=C1CN2CC12CN | 0.0 |
| C=NCC1=C(CN)C1 | 14.9 ± 0.6 |
| CN1CC12C/C2=C/N | 19.1 ± 0.6 |
| C=[NH+][CH-]C1=C(CN)C1 | 32.0 ± 0.6 |
| CN1CC12C=C2CN | 35.3 ± 0.6 |